Isomers, calculated energies in eV (electronic energies, gas phase; best shapes found; machine-learned potential)

CC1(Br)CC1=C(F)F < C[C@]12C[C@@]1(Br)C2(F)F < CC(=C=C(F)Br)CF < CC1=C(C(F)(F)Br)C1
0.00, 0.12 ± 0.02, 0.15 ± 0.02, 0.39 ± 0.02

---

CNC1CCC(=O)O1 < CC(CC=N)C(=O)O < CNC/C=C\C(=O)O < CN[C@H]1C[C@@H]1C(=O)O < CNC1CC=C(O)O1 < CNC(O)CC=C=O < C/[NH+]=C/C/C=C(\[O-])O
0.00, 0.08 ± 0.02, 0.67 ± 0.02, 0.74 ± 0.02, 1.07 ± 0.02, 1.46 ± 0.02, 1.91 ± 0.02

---

CC1=[N+]([O-])C(=S)C(O)=C1 < CC1(N=O)CC(=O)C1=S < CC1(N=O)C=C(O)C1=S < CC(C=S)(C=C=O)N=O < CC1=NOC1C(O)=C=S
0.00, 0.85 ± 0.09, 1.02 ± 0.09, 1.03 ± 0.09, 1.24 ± 0.09

---

C=NC(C)(C)SO < CC1(C)SN1CO < C=C(C)N(S)CO < CC(C)=S=NCO
0.00, 0.05 ± 0.02, 0.10 ± 0.02, 0.71 ± 0.02